Loss of chloromethane: 4 computed examples (gas phase, electronic energies; products apart; closed-shell steps only; machine-learned potential)

(reaction energy, barrier; kcal/mol)
CCC1(CCl)COCO1>>C/C=C1\COCO1.CCl  25 ± 1  106 ± 1
CC(C)(O)C(F)C(O)(O)CCl>>CC(C)(O)C(F)C(=O)O.CCl  0 ± 1  88 ± 1
CC[C@H](ON)[C@@H](C)CCl>>C=CC(CC)ON.CCl  26 ± 1  91 ± 2
C[C@](N)(CCl)[C@@H](N)F>>CC(=N)C(N)F.CCl  22 ± 1  106 ± 1